Calculated reactions and barriers (gas phase, electronic energies; products apart; closed-shell steps only)

CCS[SiH:1](CC)[CH2:2][O:3]C → CCS[Si:1](CC)([CH3:2])[O:3]C (rearrangement): broken Si1–H4, C2–O3; formed Si1–O3, C2–H4; activation energy 62.1 ± 0.6 kcal/mol   ΔE -49.4 ± 0.6 kcal/mol

CCS[SiH:1](CC)[CH2:2][O:3]C → CCS[Si:1](CC)=[CH2:2].C[OH:3] (loss of methanol): broken Si1–H4, C2–O3; formed O3–H4; activation energy 69.4 ± 0.6 kcal/mol   ΔE 29.0 ± 0.6 kcal/mol

CC[SiH](COC)[S:3][CH2:2][CH3:1] → CC[SiH](COC)[SH:3].[CH2:1]=[CH2:2] (loss of ethylene): broken C1–H4, C2–S3; formed S3–H4; activation energy 72.3 ± 0.7 kcal/mol   ΔE 22.9 ± 0.6 kcal/mol

CC[SiH:3](COC)[S:2][CH2:1]C → CC[SiH2:3]COC.C[CH:1]=[S:2] (fragmentation): broken C1–H4, S2–Si3; formed Si3–H4; activation energy 74.7 ± 0.6 kcal/mol   ΔE 46.5 ± 0.6 kcal/mol

CC[S:1][SiH:2](CC)[CH2:3][O:4][CH3:5] → CC[S:1][CH2:3][SiH2:2]CC.[O:4]=[CH2:5] (loss of formaldehyde): broken S1–Si2, C3–O4, C5–H6; formed S1–C3, Si2–H6; activation energy 77.6 ± 0.7 kcal/mol   ΔE 30.1 ± 0.6 kcal/mol

CCS[SiH:1](COC)[CH2:2][CH3:3] → CCS[SiH2:1]COC.[CH2:2]=[CH2:3] (loss of ethylene): broken Si1–C2, C3–H4; formed Si1–H4; activation energy 77.6 ± 0.7 kcal/mol   ΔE 37.5 ± 0.6 kcal/mol

CNC[P:1](C(C)F)[NH:2][NH2:3] → CNC[P:1](C(C)F)(=[NH:2])[NH2:3] ([1,2] shift of a group): broken N2–N3; formed P1–N3; activation energy 61.7 ± 2.1 kcal/mol   ΔE -34.0 ± 0.6 kcal/mol

CC(F)[P:3](NN)[CH2:2][NH:1]C → CC(F)[P:3](NN)([NH:1]C)=[CH2:2] ([1,2] shift of a group): broken N1–C2; formed N1–P3; activation energy 75.3 ± 0.7 kcal/mol   ΔE 5.4 ± 0.6 kcal/mol